Calculated reactions, lowest barriers found (gas phase, no zero-point energy; products apart; closed-shell steps only; from a machine-learned potential)

# N=C1CCC(N)=N1
1. N=C1CCC(=N)N1; barrier 52 ± 1 kcal/mol   energy change 0 ± 1 kcal/mol  ([1,3] hydrogen shift)
2. N#CCCC(=N)N; barrier 72 ± 1 kcal/mol   energy change 7 ± 1 kcal/mol
3. NC1=CCC(N)=N1; barrier 90 ± 1 kcal/mol   energy change 8 ± 1 kcal/mol
4. N=C1CC=C(N)N1; barrier 91 ± 1 kcal/mol   energy change 12 ± 1 kcal/mol
5. CC/C(N)=N\C#N; barrier 94 ± 1 kcal/mol   energy change 8 ± 1 kcal/mol
6. CCC(=N)N=C=N; barrier 95 ± 1 kcal/mol   energy change 23 ± 1 kcal/mol


# C=C(C)N(C)C(=C)NC
1. C=C(C)[NH+](C)C(=C)[N-]C; barrier 47 ± 1 kcal/mol   energy change 38 ± 1 kcal/mol  ([1,3] hydrogen shift)
2. C=C(C/C(C)=N/C)NC; barrier 70 ± 1 kcal/mol   energy change -8 ± 1 kcal/mol  ([1,3] shift of a group)
3. C#CNC.CN=C(C)C; barrier 74 ± 1 kcal/mol   energy change 39 ± 1 kcal/mol
4. C=C(C)/N=C(/CC)NC; barrier 82 ± 1 kcal/mol   energy change -16 ± 1 kcal/mol  ([1,3] shift of a group)


# CC1(N)CC(=O)CN1
1. CC(=N)CC(=O)CN; barrier 56 ± 1 kcal/mol   energy change 7 ± 1 kcal/mol
2. CC1=NCC(=O)C1.N; barrier 58 ± 1 kcal/mol   energy change 8 ± 1 kcal/mol  (loss of ammonia)
3. CC1=CC(=O)CN1.N; barrier 60 ± 1 kcal/mol   energy change 5 ± 1 kcal/mol  (loss of ammonia)
4. C=C(N)CC(=O)CN; barrier 71 ± 1 kcal/mol   energy change 11 ± 1 kcal/mol
5. CC1(N)C=C(O)CN1; barrier 78 ± 1 kcal/mol   energy change 12 ± 1 kcal/mol  ([1,3] hydrogen shift)
6. CC1(N)CC(O)=CN1; barrier 79 ± 1 kcal/mol   energy change 12 ± 1 kcal/mol  ([1,3] hydrogen shift)


# C[C@H]1N(N)SCO[C@]1(C)F
1. C[C@@H](N=[NH2+])[C@@](C)(F)OC[S-]; barrier 46 ± 2 kcal/mol   energy change 44 ± 2 kcal/mol  (ring opening)
2. CC1/S(=N/N)COC1(C)F; barrier 65 ± 2 kcal/mol   energy change 30 ± 1 kcal/mol  ([1,2] shift of a group)
3. C/C(=N/N)C(C)(F)OCS; barrier 65 ± 1 kcal/mol   energy change -2 ± 1 kcal/mol


# CNC(C)C
1. C=CC.CN; barrier 70 ± 1 kcal/mol   energy change 20 ± 1 kcal/mol  (loss of methylamine)
2. C.C/C=N\C; barrier 85 ± 2 kcal/mol   energy change 16 ± 1 kcal/mol  (loss of methane)


# CC(O)(F)C1(F)CC1
1. CC(=O)C1(F)CC1.F; barrier 40 ± 1 kcal/mol   energy change 7 ± 1 kcal/mol  (loss of hydrogen fluoride)
2. C=C(CF)C(C)(O)F; barrier 63 ± 1 kcal/mol   energy change -6 ± 1 kcal/mol
3. C=C(F)C1(F)CC1.O; barrier 79 ± 1 kcal/mol   energy change 24 ± 1 kcal/mol  (loss of water)
4. C.O=C(F)C1(F)CC1; barrier 86 ± 1 kcal/mol   energy change 7 ± 1 kcal/mol  (loss of methane)